Computed barriers for different R in [R]CC(C)([O-])OC ([1,3] hydrogen shift) (gas phase, no zero-point energy; lowest routes found)

R = difluoromethyl: COC(C)([O-])CC(F)F → COC(C)(O)[CH-]C(F)F

barrier, kJ/mol
COC(C)([O-])CC=O → COC(C)(O)/C=C/[O-]: 131 ± 1
COC(C)([O-])CC#N → COC(C)(O)[CH-]C#N: 140 ± 2
COC(C)([O-])CC(=O)O → COC(C)(O)/C=C(/[O-])O: 140 ± 2
COC(C)([O-])C[N+](=O)[O-] → COC(C)(O)C=[N+]([O-])[O-]: 145 ± 3
COC(C)([O-])CC(C)=O → COC(C)(O)/C=C(\C)[O-]: 150 ± 2
C#CCC(C)([O-])OC → [CH-]=C=CC(C)(O)OC: 150 ± 1
COC(C)([O-])CC(F)(F)F → COC(C)(O)[CH-]C(F)(F)F: 150 ± 3
COC(C)([O-])Cc1ccc(C#N)cc1 → COC(C)(O)[CH-]c1ccc(C#N)cc1: 151 ± 4
COC(C)([O-])CS(C)(=O)=O → COC(C)(O)C=S(C)(=O)[O-]: 154 ± 3
COC(C)([O-])Cc1ccncc1 → COC(C)(O)C=C1C=C[N-]C=C1: 154 ± 4
CC#CCC(C)([O-])OC → C[C-]=C=CC(C)(O)OC: 155 ± 2
COC(C)([O-])CSC → COC(C)(O)[CH-]SC: 158 ± 2
COC(=O)CC(C)([O-])OC → CO/C([O-])=C\C(C)(O)OC: 160 ± 2
COC(C)([O-])Cc1ccc(C(F)(F)F)cc1 → COC(C)(O)[CH-]c1ccc(C(F)(F)F)cc1: 161 ± 5
C=CCC(C)([O-])OC → [CH2-]/C=C/C(C)(O)OC: 163 ± 1
COC(C)([O-])Cc1ccccc1 → COC(C)(O)[CH-]c1ccccc1: 164 ± 2
COC(C)([O-])Cc1cccs1 → COC(C)(O)[CH-]c1cccs1: 170 ± 3
COC(C)([O-])C[Si](C)(C)C → COC(C)(O)[CH-][Si](C)(C)C: 171 ± 3
COC(C)([O-])Cc1ccc(C)cc1 → COC(C)(O)[CH-]c1ccc(C)cc1: 172 ± 2
COC(C)([O-])CS(C)=O → COC(C)(O)/C=S(/C)[O-]: 173 ± 3
COC(C)([O-])CC(F)F → COC(C)(O)[CH-]C(F)F: 174 ± 3
C=C(C)CC(C)([O-])OC → [CH2-]/C(C)=C/C(C)(O)OC: 177 ± 2
COC(C)([O-])CC(N)=O → COC(C)(O)/C=C(\N)[O-]: 178 ± 3
COC(C)([O-])CBr → COC(C)(O)[CH-]Br: 179 ± 2
COC(C)([O-])COC(C)=O → COC(C)(O)[CH-]OC(C)=O: 180 ± 2
COC(C)([O-])CCl → COC(C)(O)[CH-]Cl: 182 ± 2
COC(C)([O-])Cc1ccc(F)cc1 → COC(C)(O)[CH-]c1ccc(F)cc1: 183 ± 4
COC(C)([O-])COC(F)(F)F → COC(C)(O)[CH-]OC(F)(F)F: 183 ± 3
COC(C)([O-])COc1ccccc1 → COC(C)(O)[CH-]Oc1ccccc1: 184 ± 2
COCC(C)([O-])OC → CO[CH-]C(C)(O)OC: 184 ± 1
COC(C)([O-])CB(O)O → COC(C)(O)C=[B-](O)O: 185 ± 3
COC(C)([O-])CC1CC1 → COC(C)(O)[CH-]C1CC1: 189 ± 2
COc1ccc(CC(C)([O-])OC)cc1 → COc1ccc([CH-]C(C)(O)OC)cc1: 189 ± 2
COC(C)(C)[O-] → [CH2-]C(C)(O)OC: 189 ± 1
COC(C)([O-])CF → COC(C)(O)[CH-]F: 191 ± 2
COCCC(C)([O-])OC → COC[CH-]C(C)(O)OC: 192 ± 2
CO[C@@](C)([O-])C[C@H]1CO1 → CO[C@@](C)(O)[CH-][C@H]1CO1: 195 ± 2
CCCC(C)([O-])OC → CC[CH-]C(C)(O)OC: 195 ± 2
COC(C)([O-])CCC#N → COC(C)(O)[CH-]CC#N: 197 ± 3
COC(C)([O-])CCC(C)=O → COC(C)(O)[CH-]CC(C)=O: 197 ± 2
COC(C)([O-])CC(C)C → COC(C)(O)[CH-]C(C)C: 198 ± 2
C=CCCC(C)([O-])OC → C=CC[CH-]C(C)(O)OC: 198 ± 2
COC(C)([O-])CN(C)C → COC(C)(O)[CH-]N(C)C: 198 ± 3
CCC(C)([O-])OC → C[CH-]C(C)(O)OC: 198 ± 1
COC(C)([O-])CCC(=O)O → COC(C)(O)[CH-]CC(=O)O: 198 ± 2
C#CCCC(C)([O-])OC → C#CC[CH-]C(C)(O)OC: 200 ± 2
COC(C)([O-])CC(C)(C)C → COC(C)(O)[CH-]C(C)(C)C: 205 ± 2
COC(C)([O-])CNC(C)=O → COC(C)(O)[CH-]NC(C)=O: 207 ± 3
COC(C)([O-])CCN → COC(C)(O)[CH-]CN: 209 ± 2
COC(C)([O-])CN → COC(C)(O)[CH-]N: 214 ± 2
COC(C)([O-])CCO → COC(C)(O)[CH-]CO: 216 ± 1
COC(C)([O-])CO → COC(C)(O)[CH-]O: 228 ± 1